Isomers, calculated energies in kcal/mol (electronic energies, gas phase; best shapes found)

isomer,energy
C/N=C1\[C@](O)(F)NO[C@@]1(C)S,0.0
C/N=C(\C(=O)F)C(C)(S)ON,3.0 ± 0.8
C/N=C1\[C@](O)(F)S[C@@]1(C)ON,9.1 ± 0.8
C=N/C(=C(\O)F)C(C)(S)ON,21.8 ± 0.8

isomer,energy
O=C1NCOCO1,0.0
O=C=NCOCO,10.3 ± 0.5
C=NC(=O)OCO,10.7 ± 0.5

isomer,energy
C=C[C@](N)(Cl)[C@H](C)N,0.0
C[C@@H]1N[C@@H](C)C1(N)Cl,5.8 ± 0.6
C[C@H]1N[C@@H](C)[C@@]1(N)Cl,6.6 ± 0.6

isomer,energy
COC(=O)CC(=S)CCN,0.0
C=C(S)CC(N)C(=O)OC,1.9 ± 0.7
CO[C@]1(O)CC(=S)C[C@@H]1N,4.2 ± 0.7
CO[C@]12C[C@](S)(C[C@@H]1N)O2,26.1 ± 0.7

isomer,energy
C=C/C=C1\C=C(C)C1,0.0
C=CCC1=CC(=C)C1,5.5 ± 0.3
C=C=CC(=C)CC=C,8.8 ± 0.3
C=CCC1=CC(C)=C1,38.0 ± 0.3
C1=C2CC[C@H]3C[C@@]13C2,68.8 ± 0.4

isomer,energy
C[C@H]1CCC(=O)[C@H]1O,0.0
CCC1CC(=O)CO1,9.0 ± 0.3
C/C=C\CC(=O)CO,18.4 ± 0.3
C/C=C\C=C(\O)CO,26.5 ± 0.3
C=C[C@H]1C[C@]1(O)CO,39.8 ± 0.3

isomer,energy
C/C=N/C1=CCSS1,0.0
C=CNC1=CCSS1,5.2 ± 0.6
C/C=N/C(=S)/C=C\S,7.5 ± 0.6
C/C=N/C(=S)C1CS1,9.1 ± 0.6
C[C@H]1N=C2SSC[C@@H]21,11.6 ± 0.6
C=CC1(/N=C/C)SS1,15.5 ± 0.6

isomer,energy
C=C1OCOC(=S)/C1=C(\C)N,0.0
C=C(N)C1=C(S)OCOC1=C,13.2 ± 0.8
C=C(N)C(=C=S)C(=C)OCO,31.4 ± 0.8
C=C([NH-])C1C(=C)OCOC1=[SH+],75.6 ± 2.2

isomer,energy
CC1=NC(C)(N)C(=N)O1,0.0
C=C1NC(C)(N)C(=N)O1,12.3 ± 0.6
CC(=N)OC(=N)C(C)=N,15.2 ± 0.7
C=C=NC(C)(N)C(=N)O,29.6 ± 0.6
C=C([NH-])OC(=N)C(C)=[NH2+],71.9 ± 2.1

isomer,energy
CC[C@@H]1P[C@H](C)[C@H]1OC,0.0
C/C=C/[C@H](OC)[C@@H](C)P,8.2 ± 0.6
CC[C@@H]1C[C@@H](P)[C@H]1OC,11.0 ± 0.6